Isomers, calculated energies in kcal/mol (gas phase, electronic energies; best shapes found; ±0.6 kcal/mol)

[N-]=[N+]=NC/C=C/CCl < C=CC(CCl)N=[N+]=[N-] < N=N/N=C\C=C\CCl
0.0, 0.4, 8.8

CC(C)C[C@H]1N=N[C@H]2C[C@@H]12 < CC(C)C[C@H]1[C@H]2CC=NN12 < CC(C)C/C=C\CC=[N+]=[N-]
0.0, 4.9, 8.1

C/C(Br)=C(\O)CC=O < C=C(O)C(C)(Br)C=O < C[C@]1(Br)C(=O)C[C@@H]1O < C[C@]1(Br)C(O)=C[C@@H]1O
0.0, 1.3, 1.7, 12.0

COC(N)(C#N)SC=O < CO[C@]1(C#N)N[C@H](O)S1 < COC([S-])(C#N)/[NH+]=C\O
0.0, 6.3, 18.4

NCCC1OC/C1=N\O < NC/C=C/C(CO)N=O < NCC[C@H]1OC[C@H]1N=O
0.0, 6.9, 15.5

CC(=O)C[C@H]1O[C@@H]1CO < CC(=O)CC1CCOO1 < CC(=O)C/C=C/COO
0.0, 34.6, 50.3